Computed reactant, transition state and product (gas phase, electronic energies; ±0.03 eV)

C=C/C=C/COC.[Br-] → C=C/C=C/C[O-].CBr (substitution at carbon)

Reactant (Å):
C -0.342 0.490 0.006
C 0.291 1.092 -1.008
C -0.196 2.301 -1.649
C 0.427 2.927 -2.656
C 0.147 -0.727 0.707
O -0.893 -1.693 0.689
C -0.561 -2.793 1.519
H -1.269 0.912 0.382
H 1.218 0.671 -1.385
H -1.132 2.702 -1.272
H 0.021 3.822 -3.105
H 1.366 2.553 -3.045
H 0.421 -0.494 1.745
H 1.040 -1.124 0.202
H -0.335 -2.466 2.536
H 0.311 -3.325 1.121
H -1.417 -3.463 1.512
Br 0.947 -0.781 4.402

Transition state (Å), 1.99 eV above it:
C -0.906 0.638 -0.003
C -0.193 1.175 -1.006
C -0.785 1.771 -2.188
C -0.096 2.334 -3.192
C -0.333 -0.028 1.219
O -0.784 -1.308 1.341
C 0.846 -2.476 2.225
H -1.990 0.617 -0.075
H 0.892 1.165 -0.947
H -1.869 1.753 -2.240
H -0.595 2.766 -4.049
H 0.986 2.369 -3.173
H -0.592 0.619 2.092
H 0.778 0.050 1.132
H 0.953 -1.615 2.854
H 1.196 -2.409 1.214
H 0.040 -3.150 2.432
Br 2.493 -3.669 3.066

Product (Å), at 1.92 eV:
C -0.941 0.689 -0.029
C -0.222 1.213 -1.036
C -0.809 1.809 -2.220
C -0.122 2.371 -3.228
C -0.390 -0.000 1.194
O -0.862 -1.263 1.298
C 1.042 -2.645 2.353
H -2.027 0.677 -0.103
H 0.862 1.194 -0.977
H -1.894 1.790 -2.274
H -0.623 2.801 -4.083
H 0.960 2.407 -3.210
H -0.645 0.657 2.067
H 0.728 0.075 1.118
H 1.039 -1.717 2.902
H 1.255 -2.504 1.307
H 0.145 -3.218 2.513
Br 2.547 -3.729 3.111

Changing bonds at start, saddle and product (Å; atoms numbered as listed): O6–C7 1.42, 2.19, 2.58; C7–Br18 3.82, 2.20, 2.00